Calculated relative energies of isomers, kJ/mol (gas phase, no zero-point energy; best shapes found; machine-learned potential, ±2 kJ/mol)

CC(C)(Br)C(=S)C[SiH3] < CC(C)(Br)/C(S)=C/[SiH3] < CC(C)=C(S)C([SiH3])Br
0, 13, 20